Calculated reactions and barriers (electronic energies, gas phase; products apart; closed-shell steps only; from a machine-learned potential)

reactant: C/C(=C/[CH:1](C)C)[CH:2](C)[Cl:3]
product: C/C(C=[C:1](C)C)=[CH:2]\C.[ClH:3]
bonds: broken C1–H4, C2–Cl3; formed Cl3–H4
barrier: 44.0 ± 0.6 kcal/mol
reaction energy: 16.4 ± 0.6 kcal/mol

reactant: C/C(=C/C(C)C)[CH:1]([CH3:2])[Cl:3]
product: C/C(=C/C(C)C)[CH:1]=[CH2:2].[ClH:3]
bonds: broken C1–Cl3, C2–H4; formed Cl3–H4
barrier: 48.2 ± 0.7 kcal/mol
reaction energy: 17.0 ± 0.6 kcal/mol

reactant: C/C(=C/[CH:1](C)[CH3:2])[CH:3](C)Cl
product: CC(/C=[CH:1]/C)=[C:3](\C)Cl.[CH4:2]
bonds: broken C1–C2, C3–H4; formed C2–H4
barrier: 80.2 ± 2.1 kcal/mol
reaction energy: 16.1 ± 0.6 kcal/mol

reactant: C/C(=C/[CH:1](C)C)[CH:2](Cl)[CH3:3]
product: C/C(C=[C:1](C)C)=[CH:2]\Cl.[CH4:3]
bonds: broken C1–H4, C2–C3; formed C3–H4
barrier: 82.0 ± 2.1 kcal/mol
reaction energy: 18.3 ± 0.6 kcal/mol

---

reactant: Cl/[CH:1]=C\c1ccnc[cH:2]1
product: Cl[C@@H:1]1C=C2C=CN=C[C@@H:2]21
bonds: formed C1–C2
barrier: 67.3 ± 0.6 kcal/mol
reaction energy: 43.2 ± 0.6 kcal/mol